Loss of acetaldehyde, calculated reaction energy and barrier (gas phase, electronic energies; products apart; closed-shell steps only)

(reaction energy, barrier; kJ/mol)
- C#CC(C)(CC)OC(C)C → CC=C=C(C)CC.CC=O: +15 ± 2, 368 ± 2
- CC#CSCOCC → CC#CSC.CC=O: +13 ± 2, 332 ± 2
- C=C(C)/C(=N\CC)OCC → CC=O.CCN=C=C(C)C: +97 ± 3, 279 ± 3
- CC(O)N(C)C(O)=S → C/N=C(\O)S.CC=O: +133 ± 2, 140 ± 2
- CC1OCBNO1 → CC=O.NB1CO1: -128 ± 2, 348 ± 2
- C[C@H](O)[C@@](C)(F)C#N → CC(F)C#N.CC=O: +76 ± 2, 390 ± 9